Lowest calculated barriers found (electronic energies, gas phase; reactants and products apart; ±0.8 kcal/mol)

{"reactant": "CC(=O)CC(=O)Cl.CO", "reactions_kcal_mol": [{"product": "COC(=O)CC(C)=O.Cl", "barrier": 16.4, "reaction_energy": -14.4}, {"product": "COC(O)(Cl)CC(C)=O", "barrier": 34.1, "reaction_energy": -13.9, "type": "addition"}]}

---

{"reactant": "CO.O=C(Cl)COC(F)(F)F", "reactions_kcal_mol": [{"product": "COC(=O)COC(F)(F)F.Cl", "barrier": 19.3, "reaction_energy": -14.1}, {"product": "COC(O)(Cl)COC(F)(F)F", "barrier": 32.8, "reaction_energy": -11.2, "type": "addition"}, {"product": "COC(=O)Cl.COC(F)(F)F", "barrier": 74.6, "reaction_energy": -9.5}]}

---

{"reactant": "CO.O=C(Cl)Cc1cccs1", "reactions_kcal_mol": [{"product": "COC(=O)Cc1cccs1.Cl", "barrier": 20.6, "reaction_energy": -13.5}, {"product": "COC(O)(Cl)Cc1cccs1", "barrier": 38.1, "reaction_energy": -8.0, "type": "addition"}, {"product": "CO[C@@H]1C=CS[C@H]1CC(=O)Cl", "barrier": 61.0, "reaction_energy": 3.1, "type": "addition"}, {"product": "COC1(CC(=O)Cl)C=CCS1", "barrier": 61.6, "reaction_energy": 1.8, "type": "addition"}]}

---

{"reactant": "CO.N#Cc1ccc(CC(=O)Cl)cc1", "reactions_kcal_mol": [{"product": "COC(O)(Cl)Cc1ccc(C#N)cc1", "barrier": 33.6, "reaction_energy": -8.5, "type": "addition"}, {"product": "COC1CC(CC(=O)Cl)=CC=C1C#N", "barrier": 63.3, "reaction_energy": 15.2, "type": "addition"}, {"product": "CO[C@@H]1C=C(C#N)C=C[C@H]1CC(=O)Cl", "barrier": 70.8, "reaction_energy": 17.9, "type": "addition"}, {"product": "N#CC1=CC(CO)C(CC(=O)Cl)=CC1", "barrier": 72.5, "reaction_energy": 6.8, "type": "addition"}]}

---

{"reactant": "CO.O=C(Cl)CCc1ccccc1", "reactions_kcal_mol": [{"product": "COC(=O)CCc1ccccc1.Cl", "barrier": 14.5, "reaction_energy": -13.3}]}

---

{"reactant": "CN=[N+]=[N-].O=C(Cl)CBr", "reactions_kcal_mol": [{"product": "CN1N=NOC1(Cl)CBr", "barrier": 21.8, "reaction_energy": 3.4, "type": "[3+2] cycloaddition"}, {"product": "CN1N=NC(Cl)(CBr)O1", "barrier": 34.1, "reaction_energy": 19.5, "type": "[3+2] cycloaddition"}]}